Calculated barriers (gas phase, no zero-point energy; relative to separate molecules; closed-shell steps only; from a machine-learned potential)

**C=C(NO)SN.O=NCC(S)S**
- C/C(=[NH+]\[O-])SN.O=NCC(S)S: Ea = 12.9 ± 0.9 kcal/mol
- NS[C@H](CS[C@@H](S)CN=O)NO: Ea = 58.9 ± 0.8 kcal/mol  (addition)
**N/N=C1\COC2(Cl)N=C1CO2**
- C=O.NN=C=C1COC(Cl)=N1: Ea = 14.9 ± 0.8 kcal/mol  (retro-[4+2] cycloaddition)
**C=NNCC(C)C1(O)[BH2-][S+]1O**
- C#N.CC(CN)C1(O)[BH2-][S+]1O: Ea = 58.3 ± 0.8 kcal/mol  (loss of hydrogen cyanide)
- C=N.CC(C=N)C1(O)[BH2-][S+]1O: Ea = 67.6 ± 0.8 kcal/mol
**C=C(O)[C@H]1CB[C@@H]1C**
- BCC(C=C)C(=C)O: Ea = 22.0 ± 0.6 kcal/mol
- B=C(C)C(C)C(=C)O: Ea = 47.1 ± 0.6 kcal/mol
- B[C@H]1[C@H](C)[C@H]1C(=C)O: Ea = 52.7 ± 0.6 kcal/mol
**C=CC1=C[C@H](F)[C@H](F)C1**
- F[C@H]1[C@H]2CC=C2C[C@H]1F: Ea = 51.6 ± 0.6 kcal/mol  (ring closure (ring of 4))
- C=CC1=CC(F)C=C1.F: Ea = 58.8 ± 0.6 kcal/mol  (loss of hydrogen fluoride)
- C=CC1=C=CC(F)C1.F: Ea = 75.4 ± 0.7 kcal/mol  (loss of hydrogen fluoride)
- C/C=C1\[C@H]2[C@@H](F)[C@@H](F)[C@@H]12: Ea = 77.1 ± 2.1 kcal/mol
- C/C=C1\C=C(F)C(F)C1: Ea = 82.6 ± 0.7 kcal/mol  ([1,5] hydrogen shift)
- C=C=C1C=CC(F)C1.F: Ea = 86.1 ± 0.7 kcal/mol  (loss of hydrogen fluoride)
- C/C=C1/C=C(F)C(F)C1: Ea = 87.2 ± 0.6 kcal/mol  ([1,5] hydrogen shift)
**C/C(O)=N/CC(=N)F**
- CC(=O)N1CC1(N)F: Ea = 23.1 ± 0.6 kcal/mol
- C/C(O)=N/CC#N.F: Ea = 57.0 ± 0.6 kcal/mol  (loss of hydrogen fluoride)
- C=C(O)NCC(=N)F: Ea = 65.5 ± 0.6 kcal/mol  ([1,3] hydrogen shift)
- C/C(O)=N/C=C(/N)F: Ea = 69.3 ± 0.6 kcal/mol  ([1,3] hydrogen shift)
- C=C=NCC(=N)F.O: Ea = 77.9 ± 0.6 kcal/mol  (loss of water)
**CC1(O)C=COC=N1**
- C#N.C/C(O)=C\C=O: Ea = 40.9 ± 0.6 kcal/mol  (retro-[4+2] cycloaddition)
- CC(=O)/C=C\OC=N: Ea = 47.6 ± 0.6 kcal/mol
- CC1=NC(O)OC=C1: Ea = 62.4 ± 0.6 kcal/mol  ([1,3] shift of a group)
- C#C.C/C(O)=N\C=O: Ea = 62.4 ± 0.6 kcal/mol  (retro-[4+2] cycloaddition)
- C=CO/C=N\C(C)=O: Ea = 71.5 ± 0.7 kcal/mol
- C.O=c1ccocn1: Ea = 87.5 ± 0.6 kcal/mol  (loss of methane)
**CCNNC.N#COC=O**
- CCN(NC)C(O)OC#N: Ea = 24.7 ± 0.7 kcal/mol  (addition)
- CCN(NC)C(=N)OC=O: Ea = 29.2 ± 0.7 kcal/mol  (addition)